Calculated relative energies of isomers, kJ/mol (gas phase, electronic energies; best shapes found; from a machine-learned potential, ±2 kJ/mol)

| isomer | energy |
|---|---|
| CCC1CCSC1=N | 0 |
| CCC(C#N)CCS | 24 |
| CCCCCSC#N | 43 |
| C=CC(CC)C(N)=S | 45 |
| CCC(=C=N)CCS | 137 |